Computed reactions, easiest found (gas phase, no zero-point energy; reactants and products apart; closed-shell steps only)

Start: C=C(CN)OC(=O)CO

| product | reaction energy (kcal/mol) | barrier (kcal/mol) | kind |
|---|---|---|---|
| CC1(CN)OCC(=O)O1 | -21.9 ± 0.6 | 50.1 ± 0.6 |  |
| C#CCN.O=C(O)CO | 25.2 ± 0.6 | 57.6 ± 0.6 |  |
| C=C=CN.O=C(O)CO | 22.4 ± 0.7 | 60.3 ± 0.7 |  |
| NCC1COCC(=O)O1 | -9.1 ± 0.6 | 74.0 ± 0.7 |  |
| C=C(CN)O/C(O)=C\O | 19.9 ± 0.6 | 74.7 ± 0.6 | [1,3] hydrogen shift |

Start: CC(Br)C(=O)Br.CC1=C(O)ON1O

| product | reaction energy (kcal/mol) | barrier (kcal/mol) | kind |
|---|---|---|---|
| C=C1N(O)O[C@]1(O)O[C@H](Br)[C@@H](C)Br | -9.2 ± 0.9 | 31.3 ± 0.9 | addition |

Start: BC[C@H]1C=N[C@H](OC)CC1

| product | reaction energy (kcal/mol) | barrier (kcal/mol) | kind |
|---|---|---|---|
| BCCC(/N=C\C=C)OC | 20.1 ± 0.7 | 47.5 ± 0.7 |  |
| BCC1C=N[C-]([O+]=C)CC1.[H][H] | 71.4 ± 0.7 | 80.2 ± 0.7 | loss of hydrogen |
| BC[C@H]1[C]N[C@H](OC)CC1 | 36.6 ± 0.7 | 80.8 ± 0.7 | [1,2] hydrogen shift |

Start: C=C[C@H]1C=N[C@H](NC)/C1=C/S

| product | reaction energy (kcal/mol) | barrier (kcal/mol) | kind |
|---|---|---|---|
| C=CC(C=N)C(/C=N/C)=C\S | 9.9 ± 0.8 | 64.1 ± 0.8 |  |

Start: CC1=CN2N=C1O2

| product | reaction energy (kcal/mol) | barrier (kcal/mol) | kind |
|---|---|---|---|
| CC1=CN=NC1=O | -145.6 ± 2.1 | 2.8 ± 2.1 | ring opening |

Start: CC#C/C(=C\Cl)CBr

| product | reaction energy (kcal/mol) | barrier (kcal/mol) | kind |
|---|---|---|---|
| C=C=C=C(CCl)CBr | 10.6 ± 0.6 | 75.9 ± 0.6 | [1,5] hydrogen shift |

Start: C[C@H](C#N)[C@]1(CS)C[C@H]1C

| product | reaction energy (kcal/mol) | barrier (kcal/mol) | kind |
|---|---|---|---|
| C[C@@H]1C[C@]12CSC(=N)[C@H]2C | -5.9 ± 0.7 | 61.1 ± 0.7 |  |
| C/C=C/[C@H](CS)[C@H](C)C#N | -4.7 ± 0.7 | 71.0 ± 0.7 |  |
| C[C@@H]1[C]N[C@@H]2[C@@H](C)[C@]12CS | 40.7 ± 0.7 | 96.2 ± 0.7 |  |

Start: [NH2+]=C=C([BH2-]/C(F)=C/CS)CCO

| product | reaction energy (kcal/mol) | barrier (kcal/mol) | kind |
|---|---|---|---|
| F.N=C=C(B/C=C\CS)CCO | -25.6 ± 0.8 | 34.0 ± 0.8 | loss of hydrogen fluoride |

Start: O=NC1=COC(=O)C1(Cl)Cl

| product | reaction energy (kcal/mol) | barrier (kcal/mol) | kind |
|---|---|---|---|
| O=C/C(N=O)=C(/Cl)C(=O)Cl | 10.9 ± 0.7 | 34.5 ± 0.7 |  |
| O=C1OC2ON=C2C1(Cl)Cl | 15.0 ± 0.7 | 37.5 ± 0.7 | ring closure (ring of 4) |
| O=NC1=C(Cl)C(=O)OC1Cl | -6.1 ± 2.1 | 44.7 ± 0.7 | [1,3] shift of a group |
| O=CC1(N=O)C(=O)C1(Cl)Cl | 48.1 ± 0.7 | 57.0 ± 0.7 | [1,3] shift of a group |

Start: CC1(CC(O)Cl)COC1

| product | reaction energy (kcal/mol) | barrier (kcal/mol) | kind |
|---|---|---|---|
| CC1(CC=O)COC1.Cl | 12.1 ± 0.6 | 34.1 ± 0.6 | loss of hydrogen chloride |
| C[C@]1(CO)CO[C@@H](Cl)C1 | -20.1 ± 0.6 | 58.2 ± 0.6 |  |
| C=C(C)CC(O)Cl.C=O | 8.4 ± 0.6 | 66.2 ± 0.6 | retro-[2+2] cycloaddition |
| CC1(/C=C/Cl)COC1.O | 17.6 ± 0.6 | 77.8 ± 0.6 | loss of water |
| CC1(C)COC1.O=CCl | 11.5 ± 0.6 | 92.7 ± 0.6 |  |

Start: C[SiH2]C(=N)OC(C)(Cl)P(C)C

| product | reaction energy (kcal/mol) | barrier (kcal/mol) | kind |
|---|---|---|---|
| C=C(OC(=N)[SiH2]C)P(C)C.Cl | 18.3 ± 0.8 | 37.5 ± 0.8 | loss of hydrogen chloride |
| CP(C)C(C)(O)Cl.C[SiH]=C=N | 44.0 ± 0.8 | 63.9 ± 0.8 |  |

Start: C1=NC2=C(C1)S2.O=C1OC2CN12

| product | reaction energy (kcal/mol) | barrier (kcal/mol) | kind |
|---|---|---|---|
| S=C1N=CC[C@]12O[C@@]21O[C@@H]2CN21 | -52.0 ± 0.8 | 6.1 ± 0.8 |  |